Calculated reactions, lowest barriers found (gas phase, no zero-point energy; reactants and products apart; closed-shell steps only; from a machine-learned potential)

**OC(O)=CC1O[SiH2]1**

| product | barrier (kJ/mol) | reaction energy (kJ/mol) | kind |
|---|---|---|---|
| O=C(O)/C=C\[SiH2]O | 38 ± 2 | -228 ± 2 |  |
| O=C(O)/C=C\O[SiH3] | 150 ± 2 | -136 ± 2 |  |
| OC1=CCO[SiH2]O1 | 166 ± 2 | -242 ± 2 |  |
| O.O=C=CC1O[SiH2]1 | 218 ± 2 | 72 ± 2 | loss of water |

**CC1(F)CC1**

| product | barrier (kJ/mol) | reaction energy (kJ/mol) | kind |
|---|---|---|---|
| C=C(C)CF | 284 ± 8 | -23 ± 2 |  |
| C=C1CC1.F | 288 ± 2 | 107 ± 1 | loss of hydrogen fluoride |
| C/C=C(\C)F | 294 ± 8 | -39 ± 1 |  |
| C=CC(C)F | 300 ± 2 | -26 ± 1 |  |
| CC1=CC1.F | 318 ± 2 | 155 ± 1 | loss of hydrogen fluoride |
| C[C@@H]1C[C@@H]1F | 458 ± 2 | 16 ± 1 |  |

**NCCN=S.OC1(F)CCO1**

| product | barrier (kJ/mol) | reaction energy (kJ/mol) | kind |
|---|---|---|---|
| NCCNSOC1(F)CCO1 | 122 ± 9 | -99 ± 9 | addition |

**C/C=C(\C)CCOC**

| product | barrier (kJ/mol) | reaction energy (kJ/mol) | kind |
|---|---|---|---|
| C=C/C(C)=C/C.CO | 289 ± 1 | 50 ± 1 | loss of methanol |

**O=CC1=NCN=CC1=O**

| product | barrier (kJ/mol) | reaction energy (kJ/mol) | kind |
|---|---|---|---|
| O=CC1=C([O-])C=[N+]=CN1 | 191 ± 3 | -74 ± 3 | [1,2] hydrogen shift |
| C#N.C=NC(=C=O)C=O | 221 ± 3 | 105 ± 3 | retro-[4+2] cycloaddition |
| O=C1[C]NCN=C1.[C-]#[O+] | 244 ± 3 | 151 ± 3 | loss of carbon monoxide |
| C=NC=C=O.N#CC=O | 246 ± 3 | 150 ± 3 | retro-[4+2] cycloaddition |
| O=CC1=NCN=C=C1O | 313 ± 3 | 212 ± 9 | [1,3] hydrogen shift |
| O=Cc1ncncc1O | 325 ± 3 | -137 ± 3 | [1,5] hydrogen shift |
| O=CC1=NC=NCC1=O | 387 ± 3 | 2 ± 3 | [1,3] hydrogen shift |

**C=C[C@@H]1OC=CC[C@H]1O**

| product | barrier (kJ/mol) | reaction energy (kJ/mol) | kind |
|---|---|---|---|
| O=C[C@@H]1CC=C[C@H](O)C1 | 158 ± 2 | -68 ± 2 | [3,3] sigmatropic shift |
| C=CCOC(C=C)C=O | 282 ± 2 | 87 ± 2 |  |
| C=CC1C=CC=CO1.O | 307 ± 2 | 56 ± 2 | loss of water |
| C[C@H]1O[C@@H]2CC=CO[C@@H]12 | 326 ± 2 | 82 ± 2 |  |
| C1=CO[C@H]2CCO[C@@H]2C1 | 346 ± 2 | -25 ± 2 |  |
| C=C=CC(O)C/C=C\O | 350 ± 2 | 89 ± 2 |  |